Easiest reactions found, calculated (electronic energies, gas phase; reactants and products apart; closed-shell steps only; from a machine-learned potential)

product, barrier, reaction energy (kJ/mol)

From CCC(COCN)=C1CC1
C=C(CC)C1(N)CC1.C=O	208 ± 3	18 ± 3
C=N.CCC(CO)=C1CC1	251 ± 3	80 ± 3
CCC(C=O)=C1CC1.CN	290 ± 3	22 ± 3
CCC(C)=C1CC1.NC=O	322 ± 9	-49 ± 3

From C=C(C)C1CN=C=C(F)O1
C=CC(=C)C.N#CC(=O)F	52 ± 3	-190 ± 3

From CC(N)=C=C(C=C=O)C(=O)Cl
CC(=N)C1=C(C=C=O)C1(O)Cl	206 ± 3	101 ± 3
C=C(N)/C=C(\C=C=O)C(=O)Cl	235 ± 3	-66 ± 3
NC1=C(/C(=C\C=O)C(=O)Cl)C1	268 ± 3	57 ± 3
C/C(N)=C1\C(=C=C=O)C1(O)Cl	277 ± 3	159 ± 3

From NSC=O.NS[C@@H]1C[C@@H]1N
NS.NS[C@@H]1C[C@@H]1NC=O	160 ± 3	-18 ± 3
NS[C@@H]1C[C@@H](SN)[C@@H](N)O1	198 ± 3	-136 ± 3

From CNC#C[C@@H](Cl)C[C@@H](C)F
CNC(Cl)=C=CCC(C)F	143 ± 3	-11 ± 3
CNC#C/C=C/C(C)F.Cl	169 ± 3	66 ± 3
C/C=C/C(Cl)C#CNC.F	259 ± 3	70 ± 3
C=CCC(Cl)C#CNC.F	267 ± 3	75 ± 3
C/C=C\C(Cl)C#CNC.F	273 ± 3	75 ± 3

From CC[C@@H](C)[C@](C)(N)NCN
C=N.CCC(C)C(C)(N)N	236 ± 3	74 ± 3
CCC(C)/C(C)=N\CN.N	237 ± 3	41 ± 3
CC/C(C)=C(/C)NCN.N	318 ± 3	54 ± 3
C.CCC(C)C(=N)NCN	322 ± 3	8 ± 3
C/C(N)=N\CN.CCCC	396 ± 3	23 ± 3

From FC(=S)OCC(S)N1CCN1
FC(=S)OCC([S-])[NH+]1CCN1	129 ± 3	65 ± 3
NCC/N=C(\S)COC(F)=S	230 ± 3	-149 ± 3
FC=S.O=CC(S)N1CCN1	361 ± 9	105 ± 3

From CC1=NC[C@@H](F)[C@@H](C)O1
C/C=C\F.C=NC(C)=O	233 ± 3	143 ± 3
C=CC(F)CNC(C)=O	257 ± 3	1 ± 3
C=C1NC[C@@H](F)[C@@H](C)O1	285 ± 3	66 ± 3
C=CC(F)C/N=C(/C)O	286 ± 3	62 ± 3
C/C=C(\F)CNC(C)=O	389 ± 9	-8 ± 3

From C/C=C/[C@@]1(C)C[Si@@H]1CC
CC[C@H]1[C@@]2(C)C[Si@@]12CC	172 ± 3	-2 ± 3

From C[SiH]1[BH-](C2(C#[O+])CP2C)C1=N
C[SiH](C#[NH+])[BH-]1C(=C=O)CP1C	102 ± 3	-94 ± 3

From C/C=C(/C)OC(O)N(N)S
CCC(C)=O.NN(S)C=O	113 ± 3	-42 ± 3
C/C=C(/C)OC(O)N([NH3+])[S-]	145 ± 3	103 ± 3

From CCN1C=CO1.OC1=NCNO1
CCN1OCC1N1CNOC1=O	64 ± 4	-169 ± 4